Easiest reactions found, calculated (gas phase, electronic energies; products apart; ±0.02 eV)

**CCO/C=C\C(N)=O**
1. CCO/C=C\C(=N)O; Ea = 2.09 eV   energy change 0.64 eV
2. C=C.NC(=O)CC=O; Ea = 2.24 eV   energy change 0.54 eV
3. CCOC1C=C(N)O1; Ea = 2.35 eV   energy change 1.55 eV
4. CCO/C(N)=C\C=O; Ea = 2.61 eV   energy change 0.57 eV
5. C=COCC.N=C=O; Ea = 3.20 eV   energy change 0.78 eV
6. CCOC=C=C=O.N; Ea = 3.59 eV   energy change 1.85 eV